Calculated reaction energies (gas phase, electronic energies; reactants and products apart; closed-shell steps only)

{"reactant": "BrN1S[C@H]2NN[C@H]21", "reactions_ev": [{"product": "Br.C1=NNC=NS1", "reaction_energy": -1.97, "error": 0.02, "type": "loss of hydrogen bromide"}, {"product": "[S-]N(Br)C1C=[NH+]N1", "reaction_energy": 1.09, "error": 0.02, "type": "ring opening"}, {"product": "SN(Br)C1C=NN1", "reaction_energy": -0.29, "error": 0.02}]}

* * *

{"reactant": "C=C(C)C(N)=S.CCCBr", "reactions_ev": [{"product": "CCC(Br)C/C(C)=C(/N)S", "reaction_energy": -0.36, "error": 0.03, "type": "addition"}, {"product": "C/C(CCCCBr)=C(\\N)S", "reaction_energy": -0.21, "error": 0.03, "type": "addition"}]}

* * *

{"reactant": "CC1[SiH2]CC(C)(C)S1", "reactions_ev": [{"product": "C=C(C)C[SiH2]C(C)S", "reaction_energy": 0.76, "error": 0.02}, {"product": "CC[SiH]1CC(C)(C)S1", "reaction_energy": -0.6, "error": 0.02}, {"product": "C=C[SiH2]CC(C)(C)S", "reaction_energy": 0.86, "error": 0.02}, {"product": "CC1(C)C[SiH2]CCS1", "reaction_energy": -0.04, "error": 0.02}]}

* * *

{"reactant": "C=C(CO)/N=C/Br", "reactions_ev": [{"product": "OCC1=NC(Br)C1", "reaction_energy": 0.08, "error": 0.02, "type": "ring closure (ring of 4)"}, {"product": "CC1(/N=C/Br)CO1", "reaction_energy": 0.26, "error": 0.02}, {"product": "C=C=NCBr.C=O", "reaction_energy": 1.28, "error": 0.02, "type": "loss of formaldehyde"}, {"product": "C=C1COC(Br)N1", "reaction_energy": -0.62, "error": 0.02}]}

* * *

{"reactant": "CC(S)BC(=C=O)CN", "reactions_ev": [{"product": "CCSBC(=C=O)CN", "reaction_energy": -0.75, "error": 0.03}, {"product": "NCC1[BH-]2[SH+]C2CC1=O", "reaction_energy": -0.29, "error": 0.03}, {"product": "C[C@H](S)B[C@H]1CNC1=O", "reaction_energy": 0.18, "error": 0.03}]}

* * *

{"reactant": "C[C@]1(O)N[C@@H]1NO", "reactions_ev": [{"product": "CC(=O)C(N)NO", "reaction_energy": -0.99, "error": 0.02}, {"product": "CC(=O)NCNO", "reaction_energy": -1.46, "error": 0.02}, {"product": "CC(N)(O)/C=N/O", "reaction_energy": -1.12, "error": 0.02}, {"product": "CC(O)(C=N)NO", "reaction_energy": -0.76, "error": 0.02}, {"product": "CC(N)(O)/C=N\\O", "reaction_energy": -1.07, "error": 0.02}, {"product": "CC1=NC1NO.O", "reaction_energy": 0.81, "error": 0.02, "type": "loss of water"}, {"product": "CC1(O)NC1=N.O", "reaction_energy": -0.86, "error": 0.02, "type": "loss of water"}]}

* * *

{"reactant": "O=C1C(Cl)=N[C@H]2C[C@@H]12", "reactions_ev": [{"product": "[O-]C1=CCC=[N+]=C1Cl", "reaction_energy": 1.12, "error": 0.09, "type": "ring opening"}, {"product": "C=C/C=N\\C(Cl)=C=O", "reaction_energy": 1.03, "error": 0.02}, {"product": "O=C1C=CC=NC1Cl", "reaction_energy": -0.31, "error": 0.02}, {"product": "C=C1C=NC(Cl)C1=O", "reaction_energy": -0.23, "error": 0.02}, {"product": "O[C@]12C(Cl)=N[C@@H]3[C@H]1[C@@H]32", "reaction_energy": 1.61, "error": 0.02}]}

* * *

{"reactant": "C=Cc1cn[nH]n1.O=N[C@H]1[C@H]2CP12", "reactions_ev": [{"product": "c1n[nH]nc1CCO/N=C1\\C2CP12", "reaction_energy": -0.84, "error": 0.04, "type": "addition"}]}

* * *

{"reactant": "C=C(C#N)NC.COC(O)SC", "reactions_ev": [{"product": "CNC(=C=N)CCOC(O)SC", "reaction_energy": 0.28, "error": 0.04, "type": "addition"}]}

* * *

{"reactant": "CC#CON(CC)CBr", "reactions_ev": [{"product": "C/C=N/CBr.CC=C=O", "reaction_energy": -2.26, "error": 0.03}, {"product": "CC/N=C/Br.CC=C=O", "reaction_energy": -2.07, "error": 0.03}, {"product": "C/C=N\\CBr.CC=C=O", "reaction_energy": -2.0, "error": 0.03}]}

* * *

{"reactant": "CC/C=C(\\Cl)C(C)C", "reactions_ev": [{"product": "CCC=C=C(C)C.Cl", "reaction_energy": 1.28, "error": 0.02, "type": "loss of hydrogen chloride"}, {"product": "CCC[C@]1(Cl)C[C@@H]1C", "reaction_energy": 0.41, "error": 0.02}, {"product": "CC/C=C(\\Cl)CCC", "reaction_energy": 0.04, "error": 0.02}]}

* * *

{"reactant": "C=C[C@H](C)[C@@H](C)[C@H](C)F", "reactions_ev": [{"product": "C/C=C/C.C=CC(C)F", "reaction_energy": 0.98, "error": 0.03}, {"product": "C=CC(C)/C(C)=C/C.F", "reaction_energy": 0.57, "error": 0.03, "type": "loss of hydrogen fluoride"}, {"product": "C[C@@H]1[C@@H](C)[C@H](C)C[C@@H]1F", "reaction_energy": -0.84, "error": 0.03}, {"product": "C[C@H]1CC[C@@](C)(F)[C@@H]1C", "reaction_energy": -0.92, "error": 0.03}]}